Calculated reactions (electronic energies, gas phase; closed-shell steps only; machine-learned potential)

Reactions of C=CC(C)/C(C)=C(/Cl)[SiH2]N
  CC1=CC[SiH](N)C(Cl)=C1C.[H][H]   barrier 2.39 ± 0.03 eV

* * *

Reactions of CC1=C(P)CC1(F)NO
  C=C(P)/C(C)=C(/F)NO   barrier 1.56 ± 0.03 eV
  CC1=C(P)C/C1=N/O.F   barrier 1.81 ± 0.03 eV
  CC1=C(F)CC1=P.NO   barrier 2.48 ± 0.03 eV
  C[C@]12ON[C@@]1(F)C[C@@H]2P   barrier 3.09 ± 0.03 eV
  C/C(O)=C(\P)CC(=N)F   barrier 3.14 ± 0.09 eV
  CC(=C=P)C(C)(F)NO   barrier 3.39 ± 0.03 eV
  C/C(P)=C(C)\C(F)=N\O   barrier 3.79 ± 0.03 eV

* * *

Reactions of FC#CC1=C[SiH2]CO1
  C/[SiH]=C\C(=O)C#CF   barrier 3.05 ± 0.02 eV
  FC#C[C-]1C=[SiH]C[OH+]1   barrier 3.42 ± 0.02 eV

* * *

Reactions of CSC[C@H](P)[C@H](C)N
  C/C=C(/P)CSC.N   barrier 2.57 ± 0.02 eV
  CCN.CSCC=P   barrier 3.46 ± 0.03 eV
  CC(N)C=P.CSC   barrier 3.47 ± 0.09 eV
  C.CSCC(P)C=N   barrier 3.69 ± 0.09 eV
  CC=N.CSCCP   barrier 4.31 ± 0.02 eV